Computed reactant, transition state and product (electronic energies, gas phase; ±0.02 eV)

[OH+]=C/C=C/c1ccccc1 → C=C(O)[CH+]c1ccccc1

Reactant (Å):
C -0.179 0.619 -0.836
C -1.363 1.326 -0.737
C -1.666 2.211 -1.745
O -2.762 2.910 -1.700
C 0.339 -0.323 0.086
C -0.340 -0.675 1.275
C 0.220 -1.591 2.137
C 1.459 -2.168 1.835
C 2.143 -1.831 0.667
C 1.585 -0.916 -0.205
H 0.433 0.807 -1.714
H -2.050 1.221 0.091
H -1.000 2.348 -2.591
H -2.853 3.501 -2.458
H -1.296 -0.231 1.511
H -0.293 -1.866 3.046
H 1.892 -2.884 2.519
H 3.097 -2.284 0.447
H 2.100 -0.645 -1.117

Transition state (Å), 3.67 eV above it:
C 0.166 1.047 -1.079
C -0.347 2.214 -0.262
C -1.219 1.717 -1.184
O -2.518 1.488 -1.238
C 0.331 -0.117 -0.202
C -0.650 -0.428 0.752
C -0.434 -1.465 1.650
C 0.745 -2.197 1.590
C 1.718 -1.898 0.633
C 1.517 -0.861 -0.259
H 0.862 1.194 -1.892
H -0.217 2.769 0.658
H -0.761 2.749 -1.625
H -2.751 1.034 -2.058
H -1.594 0.103 0.772
H -1.191 -1.711 2.380
H 0.907 -3.012 2.281
H 2.629 -2.477 0.590
H 2.271 -0.619 -0.997

Product (Å), at 0.79 eV:
C 0.218 1.133 -0.492
C -0.533 3.371 -0.745
C -0.845 2.073 -0.472
O -2.109 1.771 -0.116
C 0.262 -0.189 -0.030
C -0.750 -0.796 0.765
C -0.597 -2.096 1.187
C 0.543 -2.823 0.823
C 1.556 -2.246 0.055
C 1.427 -0.938 -0.355
H 1.127 1.512 -0.943
H -1.286 4.144 -0.669
H 0.478 3.642 -1.003
H -2.349 0.886 -0.405
H -1.607 -0.228 1.094
H -1.352 -2.556 1.808
H 0.647 -3.847 1.157
H 2.434 -2.816 -0.206
H 2.205 -0.467 -0.941

Bond lengths, start to saddle to product (Å; atoms in order): C1-C2 1.38, 1.51, 2.37; C3-H13 1.09, 1.21, 2.12; C1-C3 2.36, 1.54, 1.42; C2-H13 2.15, 1.52, 1.08


C#C/C(=C/C)N=O → C#C/C(C=C)=N/O ([1,5] hydrogen shift)

Reactant (Å):
C -0.790 2.743 -1.305
C -0.662 1.637 -0.841
C -0.539 0.335 -0.271
C 0.633 -0.155 0.182
C 0.905 -1.512 0.738
N -1.762 -0.445 -0.359
O -1.853 -1.318 0.480
H -0.897 3.717 -1.714
H 1.477 0.520 0.095
H 1.954 -1.765 0.596
H 0.281 -2.276 0.281
H 0.690 -1.534 1.806

Transition state (Å), 0.89 eV above it:
C -0.826 2.771 -1.178
C -0.706 1.650 -0.752
C -0.518 0.352 -0.191
C 0.760 -0.150 0.125
C 0.908 -1.347 0.852
N -1.535 -0.523 -0.362
O -1.463 -1.675 0.176
H -0.949 3.754 -1.562
H 1.589 0.258 -0.442
H 1.867 -1.845 0.791
H -0.144 -1.906 0.391
H 0.455 -1.390 1.838

Product (Å), at -0.44 eV:
C -0.711 2.734 -0.978
C -0.702 1.565 -0.682
C -0.583 0.185 -0.325
C 0.784 -0.326 -0.073
C 1.149 -0.986 1.029
N -1.680 -0.499 -0.299
O -1.572 -1.833 0.001
H -0.748 3.761 -1.243
H 1.516 -0.098 -0.838
H 2.168 -1.317 1.159
H -0.632 -2.053 0.100
H 0.451 -1.184 1.832

Bond lengths, start to saddle to product (Å; atoms in order): C5-H11 1.09, 1.28, 2.27; O7-H11 2.35, 1.36, 0.97